Addition: 25 computed examples (gas phase, no zero-point energy; relative to separate molecules; closed-shell steps only; from a machine-learned potential)

barrier, reaction energy in kJ/mol
C=C([SiH3])NO.CC#CSNS → C=C=C(SNS)C(C)([SiH3])NO: 159 ± 3, -89 ± 3
C#CC(C)O.O/C=C\CS → CC(O)=C=CC(CO)CS: 148 ± 3, -104 ± 3
C#CC(S)BN.COC=N → C#C[C@H](S)BN[C@H](N)OC: 209 ± 3, -30 ± 3
C1=CSNOC1.C=C([SiH3])C=S → C/C([SiH3])=C\SC1=CSNOC1: 122 ± 3, -97 ± 3
C/N=C(\N)C=O.CC/C=C(/O)S → C/C=C/[C@](O)(S)N(C)[C@H](N)C=O: 197 ± 4, -1 ± 4
C=C(N)/C=C/S.FCC#CN=S → N/C(=C/C=S)CSN=C=CCF: 34 ± 9, -245 ± 9
C/C=C(\N)P.N=C1CC1(N)F → C[C@H](C(=N)P)[C@]1(N)C[C@@]1(N)F: 100 ± 3, -161 ± 3
NC(=S)CBr.O[C@H]1C=C[C@H]1S → N/C(=C\Br)S[C@@H]1C[C@@H](S)[C@H]1O: 123 ± 3, -61 ± 3
NC(=S)CBr.O[C@H]1C=C[C@H]1S → N=C(CBr)S[C@H]1C[C@@H](S)[C@H]1O: 112 ± 3, -76 ± 3
CC1=NOC1=N.Nc1conn1 → CC1=NOC1(N)Nc1conn1: 171 ± 4, -82 ± 4
C=C1PC1O.CCC(=N)P → CCC(=P)N[C@]1(C)P[C@H]1O: 98 ± 3, -153 ± 3
CC(N)=C=CO.CC1=NSCN1 → CC(N)=C=COC1(C)NCSN1: 121 ± 4, -5 ± 4
C#CC(C)O.O/C=C\CS → CC(O)/C=C/O/C=C\CS: 233 ± 3, -118 ± 3
C#CCNF.ON/C=C/Br → C=C(CNF)C(Br)/C=N\O: 131 ± 3, -223 ± 3
N=C(N)C(=O)F.NC12CN1O2 → NC(N)(NC12CN1O2)C(=O)F: 184 ± 3, -27 ± 3
CNC1=NC1=O.C[B-]1(C#[O+])CP1 → CNC1=NC1(O)P1C[B-]1(C)C#[O+]: 164 ± 4, -47 ± 4
CSC(F)NS.N=CC=C=C=S → CSC(F)NSC(=S)/C=C/C=N: 73 ± 9, -182 ± 4
C/C(O)=C(\C)Cl.C=C(C)C(O)=S → C=C(C)[C@H](O)S[C@@](C)(O)C(=C)Cl: 151 ± 4, +21 ± 4
C=CC1CON1.C=C[C@H]1C[C@@H]1O → C[C@@H](C/C=C1\C[C@@H]1O)[C@H]1CON1: 178 ± 4, -69 ± 4
NC(=S)CBr.O[C@H]1C=C[C@H]1S → O[C@H]1C[C@@H](NC(=S)CBr)[C@H]1S: 258 ± 3, -111 ± 3
CC(C)=C(F)Cl.Oc1cnsc1 → CC(C)(Oc1cnsc1)C(F)Cl: 215 ± 4, -69 ± 4
N=C(O)C#[N+][S-].O=C1CONO1 → O/C(C#[N+][S-])=N/C1(O)CONO1: 204 ± 4, -14 ± 4
CC1=CC2CN12.O=C=C1NC1=O → C[C@]1(C(=O)C2=NC2=O)C[C@H]2CN21: 73 ± 4, -199 ± 4
C#CNCNS.OCN/C=C\F → OCNCC(F)C=C=NCNS: 129 ± 4, -154 ± 4
C/C(O)=C(\C)Cl.C=C(C)C(O)=S → CC(=O)C(C)(Cl)C(C)(C)C(O)=S: 123 ± 4, -102 ± 4